Lowest calculated barriers found (gas phase, electronic energies; products apart, ions in contact)

From C=C(NC)C(C)(C)P

| product | barrier (kJ/mol) | reaction energy (kJ/mol) |
|---|---|---|
| CNC1(C)PC1(C)C | 197 ± 2 | 5 ± 2 |
| C=C(C)C(=C)NC.P | 264 ± 9 | 90 ± 2 |
| C/N=C(/C)C(C)(C)P | 269 ± 2 | 12 ± 2 |
| CNC1CPC1(C)C | 285 ± 9 | -10 ± 2 |

---

From C=COC(CC)(C[SiH3])N(C)N

| product | barrier (kJ/mol) | reaction energy (kJ/mol) |
|---|---|---|
| CC/C(=C\[SiH3])N(C)N.CC=O | 144 ± 3 | 19 ± 3 |
| C=C(CC)[N+](C)(N)[SiH3].C=C[O-] | 246 ± 3 | 164 ± 3 |